Calculated relative energies of isomers, kcal/mol (electronic energies, gas phase; best shapes found; ±0.6 kcal/mol)

| isomer | energy |
|---|---|
| CC(C)(/C=C/Br)CC#N | 0.0 |
| CC1(C)[C@H](C#N)[C@@H]1CBr | 2.8 |
| C[C@@]1(/C=C/Br)C[C@@H]1C=N | 25.9 |
| CC(C)(C=C=N)/C=C/Br | 27.1 |
| CC1(C)[C@@H]2C(=N)[C@H]1[C@H]2Br | 44.2 |

| isomer | energy |
|---|---|
| C=CN=C=NC=C | 0.0 |
| C=C/N=C1\CC=N1 | 8.5 |
| C1=NC2(C1)CC=N2 | 17.2 |
| C/C=N\C1=NC=C1 | 39.8 |

| isomer | energy |
|---|---|
| C=NOCC#CC/C=C/C | 0.0 |
| C=NOCC#C[C@@H]1C[C@H]1C | 4.9 |
| C=C=C(CN=O)[C@@H]1C[C@H]1C | 8.3 |
| C=NOC/C=C1\[C@@H]2C[C@]12C | 13.9 |

| isomer | energy |
|---|---|
| OC1=NC(Cl)CC1 | 0.0 |
| OC1(Cl)CCC=N1 | 7.5 |
| N=CCCC(=O)Cl | 8.8 |
| C=C/N=C(/O)CCl | 22.8 |

| isomer | energy |
|---|---|
| CC[C@@H]1SSC[C@H]1N | 0.0 |
| CCC(C=N)SSC | 11.1 |
| CCCSSCC=N | 12.6 |
| CCC(=S)C(N)CS | 16.7 |
| CC[C@H](S)[C@H](N)C=S | 20.5 |
| CCC1C(N)CS1=S | 23.9 |

| isomer | energy |
|---|---|
| CCC[C@@H]1OC[C@@H](OC)C1=O | 0.0 |
| C=C(OC)C(=O)C(O)CCC | 2.9 |
| CCCC1OCC(OC)=C1O | 9.7 |
| CC/C=C/C(O)=C(\CO)OC | 12.5 |